Loss of hydrogen fluoride, calculated (gas phase, electronic energies; products apart; closed-shell steps only; ±0.7 kcal/mol)

barrier, reaction energy in kcal/mol
C=CC[C@@H]1CC[C@@H](F)C1=O | C=CCC1CC=CC1=O.F | 60.8 | 4.1
CC(F)OC(=O)C(C)(C)O | C=COC(=O)C(C)(C)O.F | 58.4 | 20.2
FC1C=C2CNCC2=N1 | C1=CC2=CNCC2=N1.F | 88.6 | -2.7
C#C/C=C(/C)C(C)(C)F | C#C/C=C(/C)C(=C)C.F | 57.6 | 16.0
CC(CCN)NF | CC(=N)CCN.F | 48.2 | -38.5
CSCC1(F)CCO1 | CS/C=C1/CCO1.F | 52.9 | 20.8
C[C@@]1(F)CC[C@@](N)(O)C1 | C=C1CCC(N)(O)C1.F | 54.9 | 18.7
CC[C@@H]1CC[C@H](C(F)F)C1=O | CCC1CC/C(=C/F)C1=O.F | 68.7 | 21.6
O=C1CCCC1CF | F.O=C1CC[C@@H]2C[C@H]12 | 86.1 | 16.3
CC1(F)CC(=O)N1 | CC1=NC(=O)C1.F | 57.3 | 25.3
C=CC[C@@H]1CC[C@@H](C(F)(F)F)C1=O | C=CCC1CCC(=C(F)F)C1=O.F | 73.4 | 27.5
CC1(F)CNCCC1(Cl)Cl | C=C1CNCCC1(Cl)Cl.F | 59.3 | 18.7
C[Si](C)(C)[C@@H]1CC[C@@H](F)C1=O | C[Si](C)(C)C1CC=CC1=O.F | 61.0 | 4.1
Cc1ccc([C@@H]2CC[C@H](F)C2=O)cc1 | Cc1ccc(C2CC=CC2=O)cc1.F | 61.6 | 4.7
C=C([C@@H](F)CCC)[C@@](C)(O)F | C=C(/C=C\CC)C(C)(O)F.F | 63.9 | 12.3